Hydrogen shift, calculated reaction energy and barrier (gas phase, no zero-point energy; closed-shell steps only; from a machine-learned potential)

(reaction energy, barrier; kcal/mol)
C=C1C(Cl)=[S+]C[Si-]1CN | C=C1C(Cl)SC=[Si]1CN | -14 ± 2 | 51 ± 2
CN1CCC=C1Cl | C[NH+]1CC=C[C-]1Cl | 44 ± 1 | 68 ± 1
N/C=N/C1=CCCN[SiH2]1 | N/C=N/[C-]1C=CC[NH2+][SiH2]1 | 46 ± 1 | 64 ± 1
CSC1=CCC=CN1CF | CSC1=C[CH-]C=C[NH+]1CF | 41 ± 1 | 57 ± 1
CN1CCC(=C=C=S)CN1 | C[N+]1=NCC(C#C[S-])CC1 | 23 ± 2 | 59 ± 2
NC1=CCCB1 | [NH2+]=C1[BH2-]CC=C1 | 11 ± 1 | 53 ± 1